Calculated barriers (gas phase, electronic energies; from a machine-learned potential)

Reactant: S=C1CCN=C1SS
Product: S=[SH]C1=NCCC1=S
Barrier: 49.4 ± 0.6 kcal/mol

Reactant: S=C1CCN=C1SS
Product: C1CC2SSSC2=N1
Barrier: 52.3 ± 2.1 kcal/mol

Reactant: S=C1CCN=C1SS
Product: SSC1=NCC=C1S
Barrier: 63.3 ± 0.6 kcal/mol

Reactant: S=C1CCN=C1SS
Product: [S-]C1=C(SS)[NH+]=CC1
Barrier: 65.3 ± 0.6 kcal/mol

Reactant: S=C1CCN=C1SS
Product: S.S=C1CC=NC1=S
Barrier: 70.4 ± 0.6 kcal/mol

Reactant: S=C1CCN=C1SS
Product: SSC1=C(S)CC=N1
Barrier: 71.7 ± 0.6 kcal/mol